Computed reactions, easiest found (electronic energies, gas phase; reactants and products apart; closed-shell steps only)

{
 "reactant": "O=C=C1C2CN12.S=C/C(Br)=C\\Cl",
 "reactions_kj_mol": [
  {
   "product": "O=C1[C@@]2([C@H]3CN32)[C@H](Cl)[C@]1(Br)C=S",
   "barrier": 65,
   "reaction_energy": -188,
   "error": 4,
   "type": "[2+2] cycloaddition"
  }
 ]
}


{
 "reactant": "N=C1CC(=O)N1.S=C1CCCP1",
 "reactions_kj_mol": [
  {
   "product": "N=C(CC=O)NP1CCCC1=S",
   "barrier": 280,
   "reaction_energy": -81,
   "error": 4
  }
 ]
}


{
 "reactant": "C1=CCCPC=1.S=C1SCS1",
 "reactions_kj_mol": [
  {
   "product": "S=C1SCSC2=CPCCC12",
   "barrier": 70,
   "reaction_energy": -261,
   "error": 9
  },
  {
   "product": "S=C1SCC2=CPCCC2S1",
   "barrier": 178,
   "reaction_energy": -274,
   "error": 3
  }
 ]
}


{
 "reactant": "C=C(C)C1(N)CCO1",
 "reactions_kj_mol": [
  {
   "product": "C=C(C)C(=C)N.C=O",
   "barrier": 155,
   "reaction_energy": 55,
   "error": 2,
   "type": "retro-[2+2] cycloaddition"
  },
  {
   "product": "C=C.C=C(C)C(N)=O",
   "barrier": 219,
   "reaction_energy": -29,
   "error": 2,
   "type": "retro-[2+2] cycloaddition"
  },
  {
   "product": "C=C(C)C(=N)CCO",
   "barrier": 235,
   "reaction_energy": -49,
   "error": 2
  },
  {
   "product": "C=C(C)C1=CCO1.N",
   "barrier": 318,
   "reaction_energy": 98,
   "error": 2,
   "type": "loss of ammonia"
  }
 ]
}


{
 "reactant": "CC(=C/N)/C(O)=N/C[SiH](N)F",
 "reactions_kj_mol": [
  {
   "product": "C/C(C=N)=C(\\O)NC[SiH](N)F",
   "barrier": 48,
   "reaction_energy": 30,
   "error": 3,
   "type": "[1,5] hydrogen shift"
  }
 ]
}


{
 "reactant": "C/C=N/OCBr.C=C(F)ONC",
 "reactions_kj_mol": [
  {
   "product": "C=CN(CC(F)ONC)OCBr",
   "barrier": 208,
   "reaction_energy": -35,
   "error": 4,
   "type": "addition"
  }
 ]
}


{
 "reactant": "CC(=S)[C@@]1(S)C[C@@H]1CCl",
 "reactions_kj_mol": [
  {
   "product": "C=C(S)[C@@]1(S)C[C@@H]1CCl",
   "barrier": 250,
   "reaction_energy": 20,
   "error": 3,
   "type": "[1,3] hydrogen shift"
  },
  {
   "product": "CC(=S)C(=S)C(C)CCl",
   "barrier": 252,
   "reaction_energy": -35,
   "error": 3
  }
 ]
}


{
 "reactant": "CC[C@@H]1[C@@H](F)[C@@]1(F)Cl",
 "reactions_kj_mol": [
  {
   "product": "CCC(Cl)/C(F)=C\\F",
   "barrier": 208,
   "reaction_energy": -43,
   "error": 9
  },
  {
   "product": "CCC(F)/C=C(/F)Cl",
   "barrier": 237,
   "reaction_energy": -58,
   "error": 9
  },
  {
   "product": "C/C=C/C(F)(Cl)CF",
   "barrier": 245,
   "reaction_energy": -64,
   "error": 2
  },
  {
   "product": "CC/C(=C\\F)C(F)Cl",
   "barrier": 299,
   "reaction_energy": -59,
   "error": 2
  },
  {
   "product": "CC/C(CF)=C(\\F)Cl",
   "barrier": 304,
   "reaction_energy": -51,
   "error": 2
  },
  {
   "product": "CCC/C(F)=C(\\F)Cl",
   "barrier": 310,
   "reaction_energy": -40,
   "error": 2
  },
  {
   "product": "CCC1=CC1(F)Cl.F",
   "barrier": 315,
   "reaction_energy": 84,
   "error": 2,
   "type": "loss of hydrogen fluoride"
  },
  {
   "product": "CCC1=C(F)C1F.Cl",
   "barrier": 328,
   "reaction_energy": 133,
   "error": 2,
   "type": "loss of hydrogen chloride"
  },
  {
   "product": "CCC1C(F)=C1Cl.F",
   "barrier": 364,
   "reaction_energy": 161,
   "error": 2,
   "type": "loss of hydrogen fluoride"
  }
 ]
}